Retro-[4+2] cycloaddition, calculated barrier (electronic energies, gas phase; closed-shell steps only; ±3 kJ/mol)

barrier in kJ/mol
CC1=CCN=NC1 → C=CC(=C)C.N#N: 50
CNC1=C(Cl)COCS1 → C=C(Cl)C(=S)NC.C=O: 105
C/C=C1\N=C=CSC1N → CC=C=CN.N#CC=S: 133
C#CC1=CCSC(=N)O1 → C#CC(=O)C=C.N=C=S: 169
N[C@@H]1NNC=N[C@@H]1O → N=C/N=C/O.N=CN: 175
BrC12OCNC=C1OCS2 → C=O.N=CC1=C(Br)SCO1: 201
CC1=CCCC(C)(C)S1 → C=C(C)C.C=CC(C)=S: 236
CCC1CCSC(CBr)=C1F → C=C.CC/C=C(/F)C(=S)CBr: 237
CBC1=C(CF)NC(C)CC1 → C=C(BC)C(=N)CF.C=CC: 273
C/C=N/C1=CCCCC1 → C=C.C=CC(=C)/N=C/C: 283
CC1=CCN=NC1 → C#CC.C=NN=C: 340